Calculated reactions, lowest barriers found (gas phase, electronic energies; reactants and products apart; machine-learned potential)

Start: CC[C@@H](C)[C@H](Cl)SC

| product | barrier (kJ/mol) | reaction energy (kJ/mol) |
|---|---|---|
| CC/C(C)=C\SC.Cl | 172 ± 2 | 66 ± 2 |
| CC[C@@H](SC)[C@@H](C)Cl | 305 ± 2 | -1 ± 2 |
| CCC(C)C=S.CCl | 357 ± 2 | 94 ± 2 |
| C.CC/C(C)=C(\S)Cl | 360 ± 9 | 76 ± 2 |
| C.C[C@H]1[C@H](Cl)S[C@@H]1C | 383 ± 9 | 59 ± 2 |
| CCC[C@@H](C)[C@@H](S)Cl | 426 ± 9 | 3 ± 2 |

Start: C[C@@]12CN=C(C1)O[C@H]2N

| product | barrier (kJ/mol) | reaction energy (kJ/mol) |
|---|---|---|
| C[C@]12CC(=O)N(C1)[C@H]2N | 12 ± 3 | -207 ± 3 |

Start: O/C=C(/CO)SNC=S

| product | barrier (kJ/mol) | reaction energy (kJ/mol) |
|---|---|---|
| N=CSC(O)C(=S)CO | 117 ± 3 | 20 ± 3 |
| O/C=C(/CO)S/N=C/S | 173 ± 3 | 43 ± 3 |
| O=CC1(CO)SCNS1 | 198 ± 3 | -21 ± 3 |

Start: C#CC(O)=S.N/N=C1\N=NO1

| product | barrier (kJ/mol) | reaction energy (kJ/mol) |
|---|---|---|
| OC([S-])=C=C[NH2+]/N=C1\N=NO1 | 105 ± 3 | 100 ± 3 |